Loss of hydrogen, calculated (electronic energies, gas phase; products apart, ions in contact; closed-shell steps only; machine-learned potential)

barrier, reaction energy in kcal/mol
B[Si](O)(OC)C(=C)C → C=C(C)[Si]1(OC)BO1.[H][H]: 46.5 ± 0.6, 12.8 ± 0.6
C/C=[NH+]\[BH-](C)C → C/C=N\B(C)C.[H][H]: 43.4 ± 0.4, 2.8 ± 0.4
C/C=N\CSN → C=C/N=C\SN.[H][H]: 65.7 ± 0.4, 29.4 ± 0.4
CCC(C)(O)[SiH2]O → CC[C@@]1(C)O[Si@H]1O.[H][H]: 57.1 ± 0.5, 15.8 ± 0.5
F[C@@H](Cl)[C@H]1COCN1 → C=N[C@H](C=O)[C@@H](F)Cl.[H][H]: 86.1 ± 0.6, 37.6 ± 0.6
N#C/C=C\[O-] → N#CC#C[O-].[H][H]: 75.2 ± 0.3, 27.0 ± 0.4
NC1=C(CO)OCC1 → N=C1CCO/C1=C/O.[H][H]: 68.9 ± 0.6, 21.4 ± 0.6
C#CC1(F)NCON1 → C#CC1(F)[N-]OC=[NH+]1.[H][H]: 74.7 ± 0.6, 45.6 ± 0.6
C[C@H](Cl)C[NH2+][BH2-][C@H](C)/N=C/F → C[C@H](Cl)CNB[C@H](C)/N=C/F.[H][H]: 46.1 ± 0.8, 2.6 ± 0.8
NN[C@@H]1C(=O)[C@H]2CC[C@@H]1O2 → N=[NH+]C1=C([O-])[C@H]2CC[C@@H]1O2.[H][H]: 66.2 ± 0.8, 39.4 ± 0.7
CSC(C)(O)[SiH2]S → CS[C@@]1(C)O[Si@@H]1S.[H][H]: 62.1 ± 0.5, 20.1 ± 0.5